Easiest reactions found, calculated (gas phase, electronic energies; reactants and products apart; closed-shell steps only; machine-learned potential)

product, barrier, reaction energy (kcal/mol)

From C=C=C1C2=CON12.CO/N=C(/N)O
C=C1N=C1C(=C\[O-])/[N+](OC)=C(\N)O	0 ± 2	-112 ± 1


From CN(S)C(C#N)ON
CN(S)C=C=N.N=O	59 ± 1	55 ± 1
CN(S)[C-](C#N)O[NH3+]	60 ± 1	57 ± 1
CN=S.N=C=CON	63 ± 1	63 ± 2


From C=C=C(P)C=C.CC(=C=N)CO
C=CC(P)(C=C)C(C)(C#N)CO	21 ± 1	-50 ± 1
C=C1C(=N)C(C)(CO)CC=C1P	28 ± 1	-72 ± 1